Computed reactions, easiest found (electronic energies, gas phase; products apart, ions in contact)

{
  "reactant": "CC(=N)C1(Cl)CCOC1",
  "reactions_kj_mol": [
    {
      "product": "CC(=N)C1=COCC1.Cl",
      "reaction_energy": 37,
      "barrier": 219,
      "error": 3,
      "type": "loss of hydrogen chloride"
    },
    {
      "product": "CC(=N)C1=CCOC1.Cl",
      "reaction_energy": 58,
      "barrier": 220,
      "error": 3,
      "type": "loss of hydrogen chloride"
    },
    {
      "product": "CC(=N)C1=CC[OH+]C1.[Cl-]",
      "reaction_energy": 234,
      "barrier": 343,
      "error": 3,
      "type": "loss of chloride"
    },
    {
      "product": "CC#N.ClC1CCOC1",
      "reaction_energy": 24,
      "barrier": 407,
      "error": 3
    },
    {
      "product": "C.N#CC1(Cl)CCOC1",
      "reaction_energy": 40,
      "barrier": 424,
      "error": 3,
      "type": "loss of methane"
    }
  ]
}


{
  "reactant": "COC1=C(C)C(C=N)CC1",
  "reactions_kj_mol": [
    {
      "product": "C#N.COC1CCC=C1C",
      "reaction_energy": 45,
      "barrier": 204,
      "error": 3,
      "type": "loss of hydrogen cyanide"
    },
    {
      "product": "CO[C@@]12CC[C@@H](C=N1)[C@@H]2C",
      "reaction_energy": -35,
      "barrier": 343,
      "error": 10
    },
    {
      "product": "CO[C@@H]1CC[C@H]2C=N[C@]21C",
      "reaction_energy": 36,
      "barrier": 382,
      "error": 3
    }
  ]
}